Lowest calculated barriers found (electronic energies, gas phase; relative to separate molecules; machine-learned potential, ±2 kJ/mol)

C=C(C)C1=CC1.Nc1ccccc1
* C=C(C)[C@]12C[C@H]1[C@@H]1C=C[C@@]2(N)C=C1, barrier 95 kJ/mol   ΔE -48 kJ/mol
* C=C(C)[C@]12C[C@H]1[C@H]1C=C[C@@H]2C=C1N, barrier 99 kJ/mol   ΔE -66 kJ/mol
* C=C(C)C1=C[C@H]1[C@H]1C=C(N)C=CC1, barrier 195 kJ/mol   ΔE 40 kJ/mol

* * *

CC(=N)CSF.N=COC(=O)Cl
* C=C(CSF)NC(N)OC(=O)Cl, barrier 162 kJ/mol   ΔE -80 kJ/mol

* * *

NC1=CC1.O=CO
* NC1(OC=O)CC1, barrier 34 kJ/mol   ΔE -168 kJ/mol
* N=C1CC1C(O)O, barrier 86 kJ/mol   ΔE -68 kJ/mol
* NC1=CC1C(O)O, barrier 97 kJ/mol   ΔE -20 kJ/mol
* N[C@]1(O)C[C@H]1C=O, barrier 119 kJ/mol   ΔE -142 kJ/mol
* NC1=C(C(O)O)C1, barrier 226 kJ/mol   ΔE -9 kJ/mol